Loss of acetaldehyde: 6 computed examples (gas phase, no zero-point energy; products apart; closed-shell steps only; machine-learned potential, ±0.7 kcal/mol)

(reaction energy; kcal/mol)
- C=C(NN)/C(=C/C)C(C)O → C=C(/C=C/C)NN.CC=O: 12
- C[C@@H](Br)/C([SiH3])=C\C[C@H](C)O → C/C=C(/[SiH3])C(C)Br.CC=O: 14
- C=C(NN)/C(=C/C)C(C)O → CC=C=C(C)NN.CC=O: 27
- C[C@H](O)S[C@H](C)F → CC(F)S.CC=O: 15
- C=COC(C)C(C)(C)Cl → C=CC(C)(C)Cl.CC=O: 10
- C[C@H](O)[C@H](P)C(=N)CCCl → CC=O.N=C(CP)CCCl: 16